Easiest reactions found, calculated (electronic energies, gas phase; products apart; closed-shell steps only; from a machine-learned potential)

**C[C@@]1(Cl)C(C=O)=C=CC[C@H]1N**

| product | reaction energy (eV) | barrier (eV) |
|---|---|---|
| C=C1C(C=O)=C=CCC1N.Cl | 0.79 ± 0.03 | 2.12 ± 0.03 |
| C[C@@]1(Cl)C2=C(C=C[C@H]1N)[C@@H]2O | 0.35 ± 0.03 | 2.27 ± 0.03 |
| C[C@@]1(Cl)C(C=O)=[C-]C=C[C@H]1[NH3+] | 1.22 ± 0.03 | 2.28 ± 0.04 |
| C[C@@]1(Cl)/C(=C\O)C2=CC[C@H]1N2 | 0.74 ± 0.03 | 3.00 ± 0.03 |
| CC(Cl)C(=C=CCC=N)C=O | -0.52 ± 0.03 | 4.11 ± 0.03 |
| CC=C=C(C=O)C(C)(Cl)C=N | -0.57 ± 0.03 | 4.23 ± 0.03 |


**O=C(Cc1ccccc1)/N=C\CO**

| product | reaction energy (eV) | barrier (eV) |
|---|---|---|
| OC1(Cc2ccccc2)N=CCO1 | -0.23 ± 0.04 | 1.50 ± 0.04 |


**CC(=O)/N=C/c1ccco1**

| product | reaction energy (eV) | barrier (eV) |
|---|---|---|
| C=C=O.N=Cc1ccco1 | 1.37 ± 0.03 | 3.07 ± 0.03 |
| C=C(O)/N=C/c1ccco1 | 0.61 ± 0.03 | 3.08 ± 0.03 |
| C=C=CC(=O)/C=N/C(C)=O | 1.38 ± 0.03 | 4.27 ± 0.03 |


**CNOC(C)C=O**

| product | reaction energy (eV) | barrier (eV) |
|---|---|---|
| CNO/C(C)=C\O | 0.18 ± 0.02 | 2.11 ± 0.02 |
| CC(=O)C=O.CN | -1.12 ± 0.02 | 2.37 ± 0.02 |
| C=N.CC(O)C=O | -0.82 ± 0.02 | 2.56 ± 0.02 |
| CNO/C(C)=C/O | 0.41 ± 0.02 | 3.34 ± 0.02 |


**CC1=C(N)NO1**

| product | reaction energy (eV) | barrier (eV) |
|---|---|---|
| CC(=O)C(=N)N | -3.14 ± 0.02 | 0.74 ± 0.02 |